Easiest reactions found, calculated (gas phase, electronic energies; reactants and products apart; closed-shell steps only; machine-learned potential)

{"reactant": "CC#C/C(C)=C(\\C)C#N", "reactions_kcal_mol": [{"product": "C=C(C#N)C(C)=C=CC", "reaction_energy": 5.9, "barrier": 52.9, "error": 0.6, "type": "[1,5] hydrogen shift"}, {"product": "C=C(C#CC)C(C)=C=N", "reaction_energy": 28.9, "barrier": 67.2, "error": 0.6, "type": "[1,5] hydrogen shift"}]}

{"reactant": "CO[C@@]1(C)[C@H](N)CCS[C@H]1C", "reactions_kcal_mol": [{"product": "C=C1[C@H](N)CCS[C@H]1C.CO", "reaction_energy": 18.4, "barrier": 72.4, "error": 0.8, "type": "loss of methanol"}, {"product": "C=C[C@@](C)(OC)[C@H](N)CCS", "reaction_energy": 22.5, "barrier": 74.2, "error": 2.1}, {"product": "CC1=C(N)CCSC1C.CO", "reaction_energy": 12.3, "barrier": 75.1, "error": 0.8, "type": "loss of methanol"}, {"product": "CO[C@@]1(C)C=CCS[C@H]1C.N", "reaction_energy": 16.6, "barrier": 82.4, "error": 0.8, "type": "loss of ammonia"}, {"product": "C=C[C@@H](N)[C@](C)(OC)[C@H](C)S", "reaction_energy": 24.3, "barrier": 87.1, "error": 2.2}, {"product": "C.COC1=C(C)SCCC1N", "reaction_energy": 17.9, "barrier": 92.8, "error": 2.2, "type": "loss of methane"}, {"product": "CO[C@H](C)[C@H](C)SCCC=N", "reaction_energy": 18.4, "barrier": 103.6, "error": 0.8}, {"product": "CCS[C@@H](C)[C@](C)(C=N)OC", "reaction_energy": 18.3, "barrier": 105.9, "error": 0.8}, {"product": "C[OH+][C-](C)C(C)SCCC=N", "reaction_energy": 93.2, "barrier": 112.2, "error": 0.8}]}

{"reactant": "C=CCN/C=C/CC(C)=N", "reactions_kcal_mol": [{"product": "C=CCC(C=N)CC(C)=N", "reaction_energy": -7.0, "barrier": 37.1, "error": 0.7, "type": "[3,3] sigmatropic shift"}, {"product": "C=CC/N=C/CCC(C)=N", "reaction_energy": -3.1, "barrier": 65.1, "error": 0.7, "type": "[1,3] hydrogen shift"}, {"product": "CC(=N)C[C@@H]1C=NC[C@@H]1C", "reaction_energy": -22.9, "barrier": 70.3, "error": 0.8}, {"product": "C.C=CCN/C=C/CC#N", "reaction_energy": 3.7, "barrier": 101.5, "error": 0.7, "type": "loss of methane"}, {"product": "C=C.C=N/C=C/CC(C)=N", "reaction_energy": 22.8, "barrier": 105.5, "error": 0.7, "type": "loss of ethylene"}]}

{"reactant": "N[C@@H](F)[C@H]1C[C@@]12C[Si@H]2N", "reactions_kcal_mol": [{"product": "F.N=C[C@H]1C[C@@]12C[Si@H]2N", "reaction_energy": 15.0, "barrier": 30.5, "error": 0.7, "type": "loss of hydrogen fluoride"}, {"product": "N=[SiH]C[C@@H]1C[C@@H]1[C@@H](N)F", "reaction_energy": 8.2, "barrier": 66.3, "error": 0.6}]}

{"reactant": "C=CC(C)(OC)[SiH2]C", "reactions_kcal_mol": [{"product": "C/C=C(\\C)[SiH2]C.C=O", "reaction_energy": 4.9, "barrier": 44.8, "error": 0.6, "type": "loss of formaldehyde"}, {"product": "C=C[C@@H](C)[Si@H](C)OC", "reaction_energy": -42.0, "barrier": 49.4, "error": 0.6}, {"product": "C=CC(C)(C)[SiH2]OC", "reaction_energy": -30.6, "barrier": 53.2, "error": 0.6}, {"product": "CC/C=C(/C)O[SiH2]C", "reaction_energy": -43.4, "barrier": 71.0, "error": 0.6}, {"product": "COC1(C)CCC[SiH2]1", "reaction_energy": -12.7, "barrier": 102.2, "error": 0.6}]}

{"reactant": "Fc1noson1Cl.NCNO", "reactions_kcal_mol": [{"product": "ONCNC1(F)NOSON1Cl", "reaction_energy": -24.4, "barrier": 30.8, "error": 0.9, "type": "addition"}]}